Loss of hydrogen fluoride: 10 computed examples (electronic energies, gas phase; products apart; closed-shell steps only; ±0.03 eV)

(barrier, reaction energy; eV)
FCNC1CN=NC1>>C=NC1CN=NC1.F  1.94  0.61
CCOC1(F)CNOC=N1>>CCOC1=CNOC=N1.F  2.31  1.18
CCC(CC)=NC(F)=S>>C/C=C(\CC)N=C=S.F  1.99  0.07
C[C@H](F)[C@@H](C)C1(CN)CC1>>C/C=C(/C)C1(CN)CC1.F  2.67  0.62
NP/C(F)=C\OC(F)[SiH3]>>F.NP=C=COC(F)[SiH3]  2.85  0.52
C=C(Br)C(F)CC=N>>C=C(Br)/C=C/C=N.F  2.70  0.29
N[C@H]1C[C@@](F)(Cl)CC1=C=O>>F.NC1CC(Cl)=CC1=C=O  2.76  0.52
C=C(O)CC(C)(F)CC>>C=C(O)C/C(C)=C/C.F  2.76  0.78
C[C@](O)(F)C[C@](N)(O)Br>>C=C(O)CC(N)(O)Br.F  2.64  0.94
CCCC(F)S>>CCCC=S.F  2.02  0.55